Computed activation energies (gas phase, no zero-point energy; closed-shell steps only)

reactant: CC1=C(Cl)[O:1][N:2](C)[CH2:3][CH2:4]1
product: CC(C(Cl)=[O:1])=[CH2:4].C[N:2]=[CH2:3]
bonds: broken O1–N2, C3–C4
barrier: 0.81 ± 0.03 eV


reactant: CC(C)[SiH:1](CS)[CH2:2][OH:3]
product: CC(C)[Si:1](CS)([CH3:2])[OH:3]
bonds: broken Si1–H4, C2–O3; formed Si1–O3, C2–H4
barrier: 2.66 ± 0.02 eV

reactant: CC(C)[SiH:1]([CH2:2][OH:3])[CH2:4]S
product: CC(C)[SiH:1]([CH2:2][CH2:4]S)[OH:3]
bonds: broken Si1–C4, C2–O3; formed Si1–O3, C2–C4
barrier: 2.89 ± 0.03 eV

reactant: C[CH:1](C)[SiH:2](CS)[CH2:3][OH:4]
product: C[CH:1](C)[CH2:3][SiH:2](CS)[OH:4]
bonds: broken C1–Si2, C3–O4; formed C1–C3, Si2–O4
barrier: 2.98 ± 0.03 eV

reactant: CC(C)[SiH:1]([CH2:2]O)[CH2:3][SH:4]
product: CC(C)[SiH:1]([CH2:3][CH2:2]O)[SH:4]
bonds: broken Si1–C2, C3–S4; formed Si1–S4, C2–C3
barrier: 3.25 ± 0.02 eV


reactant: N[C@H:1]1CC[C@@:2]1(F)[N:3]=O
product: N[CH:1]1CC[C:2](F)=[N+:3]1[O-]
bonds: broken C1–C2; formed C1–N3
barrier: 1.00 ± 0.03 eV

reactant: O=N[C@]1(F)C[CH2:3][C@@H:2]1[NH2:1]
product: O=NC(F)(C[CH3:3])[CH:2]=[NH:1]
bonds: broken N1–H4, C2–C3; formed C3–H4
barrier: 4.08 ± 0.02 eV


reactant: O=[N:1][CH:2]1N=CC=[C:3]1Cl
product: O=[N:1][C:3]1(Cl)C=CN=[CH:2]1
bonds: broken N1–C2; formed N1–C3
barrier: 0.34 ± 0.03 eV

reactant: O=[N:1][CH:2]1C(Cl)=CC=[N:3]1
product: O=[N:1][n:3]1ccc(Cl)[cH:2]1
bonds: broken N1–C2; formed N1–N3
barrier: 0.53 ± 0.03 eV

reactant: O=N[CH:1]1N=CC=[C:2]1Cl
product: O=N[C:1]1=NC=C[CH:2]1Cl
bonds: broken C1–H3; formed C2–H3
barrier: 1.45 ± 0.03 eV

reactant: O=N[CH:1]1C(Cl)=CC=[N:2]1
product: O=N[c:1]1c(Cl)cc[nH:2]1
bonds: broken C1–H3; formed N2–H3
barrier: 1.53 ± 0.02 eV

reactant: ClC1=CC=N[CH:2]1N=[O:1]
product: ClC1=CC=N/[C:2]1=N/[OH:1]
bonds: broken C2–H3; formed O1–H3
barrier: 2.32 ± 0.03 eV


reactant: C[n:1]1[nH][s:2][nH:3][o:4]1
product: C/[N:1]=[NH+]\[S-:2].[NH:3]=[O:4]
bonds: broken N1–O4, S2–N3
barrier: 0.90 ± 0.02 eV


reactant: COC1=CC=[CH:1][CH2:2]1
product: COC1=[CH:2][CH2:1]C=C1
bonds: broken C2–H3; formed C1–H3
barrier: 1.47 ± 0.01 eV

reactant: CO[C:1]1=CC=C[CH2:2]1
product: CO[CH:1]1C=CC=[CH:2]1
bonds: broken C2–H3; formed C1–H3
barrier: 1.54 ± 0.01 eV